Computed reactions, easiest found (electronic energies, gas phase; products apart; machine-learned potential, ±0.6 kcal/mol)

{
  "reactant": "C/C=C(\\SC=N)C(O)F",
  "reactions_kcal_mol": [
    {
      "product": "C#N.CCC(=S)C(O)F",
      "barrier": 39.9,
      "reaction_energy": 11.6,
      "type": "loss of hydrogen cyanide"
    },
    {
      "product": "C/C=C(/C=O)SC=N.F",
      "barrier": 45.9,
      "reaction_energy": 11.4,
      "type": "loss of hydrogen fluoride"
    },
    {
      "product": "C=C[C@]1([C@H](O)F)S[C@@H]1N",
      "barrier": 47.8,
      "reaction_energy": 3.6
    },
    {
      "product": "C=CC(=S)C(O)F.C=N",
      "barrier": 66.7,
      "reaction_energy": 30.0
    }
  ]
}